[1,3] hydrogen shift: 25 computed examples (gas phase, electronic energies; closed-shell steps only; ±3 kJ/mol)

barrier, reaction energy in kJ/mol
COC(F)CC=O → COC(F)/C=C\O: 298, 23
CC(=O)NC(F)COC(C)=O → C=C(O)OCC(F)NC(C)=O: 320, 129
C[SiH](SN)C(C)(Cl)Cl → C[Si-](S[NH3+])C(C)(Cl)Cl: 196, 181
C[BH2-]OC(=[NH2+])C1=CC(=O)NC1=O → C[BH2-][OH+]C(=N)C1=CC(=O)NC1=O: 263, 103
NC(=O)CC(F)CCl → N/C(O)=C\C(F)CCl: 279, 94
CC(=O)CC(F)CCl → C/C(O)=C/C(F)CCl: 284, 41
NC1=NC(N)OCC1 → N=C1CCOC(N)N1: 208, 3
CCPC(=C=CO)C(C)C → CCP/C(=C\C=O)C(C)C: 202, -90
O=C1NCCNO1 → OC1=NCCNO1: 196, 50
CN(C)CC(=O)O/N=C\Cl → CN(C)/C=C(/O)O/N=C\Cl: 308, 93
CS(=O)(=O)/C=N/OC(=O)CC=O → C=S(=O)(O)/C=N/OC(=O)CC=O: 273, 187
CC1(C(=O)CC(=O)SN)CS1 → CC1(/C(O)=C/C(=O)SN)CS1: 248, -8
CP(C)CC(=O)O/N=C/CN → CP(C)/C=C(\O)O/N=C/CN: 300, 88
CS/C=N/OC(=O)CCF → CS/C=N/O/C(O)=C\CF: 295, 102
O=C(O)CCC(F)c1cccs1 → OC(O)=CCC(F)c1cccs1: 330, 109
CCC(=S)NOCO → CC/C(S)=N\OCO: 142, -3
CC(=O)NC(F)CB(O)O → C=C(O)NC(F)CB(O)O: 285, 82
C=CCC(=O)O/N=C/C(C)=O → C=C/C=C(/O)O/N=C/C(C)=O: 296, 69
COC(=O)C(F)CS(C)(=O)=O → COC(=O)C(F)C=S(C)(=O)O: 258, 171
COCC(=O)O/N=C/C(C)=O → CO/C=C(/O)O/N=C/C(C)=O: 311, 99
CC(=O)C/C=N/OC(C)=O → CC(=O)/C=C/NOC(C)=O: 254, 15
CC(=O)CC(C)F → C=C(O)CC(C)F: 291, 52
CN(CF)NCO → CN([CH-]F)[NH2+]CO: 296, 295
C=NC[C@H](F)C(=O)[C@@H](S)Br → C=NC/C(F)=C(\O)C(S)Br: 311, 35
C=NOC(=O)CC(F)(F)F → C=NO/C(O)=C/C(F)(F)F: 292, 82